Lowest calculated barriers found (gas phase, no zero-point energy; reactants and products apart; closed-shell steps only; from a machine-learned potential)

{"reactant": "C=P.C[Si](C)(Cl)CO", "reactions_kj_mol": [{"product": "CPOC[Si](C)(C)Cl", "reaction_energy": -151, "barrier": 108, "error": 2, "type": "addition"}, {"product": "C[Si](C)(Cl)COCP", "reaction_energy": -64, "barrier": 154, "error": 2, "type": "addition"}, {"product": "C[Si](C)(Cl)CCPO", "reaction_energy": -208, "barrier": 228, "error": 2}, {"product": "C[Si](C)(Cl)CPCO", "reaction_energy": -138, "barrier": 247, "error": 9}, {"product": "CPC(O)[Si](C)(C)Cl", "reaction_energy": -131, "barrier": 279, "error": 2, "type": "addition"}]}

{"reactant": "C#CC[Si](C)(C)Cl.C#N", "reactions_kj_mol": [{"product": "C[Si](C)(Cl)C=C=CC=N", "reaction_energy": -59, "barrier": 136, "error": 3, "type": "addition"}, {"product": "C=NC=C=C[Si](C)(C)Cl", "reaction_energy": -18, "barrier": 178, "error": 3, "type": "addition"}, {"product": "C#CC/C=N\\[Si](C)(C)Cl", "reaction_energy": -68, "barrier": 267, "error": 3}, {"product": "C[Si](C)(Cl)CC#CC=N", "reaction_energy": -44, "barrier": 342, "error": 3, "type": "addition"}]}

{"reactant": "C=CN(C)C.C[Si](C)(Cl)CCF", "reactions_kj_mol": [{"product": "C=C[Si](C)(C)Cl.CC(F)N(C)C", "reaction_energy": -13, "barrier": 203, "error": 4}, {"product": "C[C@H](C[Si@@](C)(Cl)CCF)N(C)C", "reaction_energy": -66, "barrier": 254, "error": 4, "type": "addition"}]}

{"reactant": "C=CC(O)(O)[C@H](O)[C@@H](C)CC", "reactions_kj_mol": [{"product": "C=CC(=O)[C@H](O)[C@@H](C)CC.O", "reaction_energy": 28, "barrier": 222, "error": 2, "type": "loss of water"}]}

{"reactant": "C[C@H]1CCO[C@@]12CN=C2F", "reactions_kj_mol": [{"product": "C=N/C(F)=C1/OCCC1C", "reaction_energy": -14, "barrier": 141, "error": 3, "type": "ring opening"}, {"product": "C=CCCOC1=C(F)NC1", "reaction_energy": 151, "barrier": 263, "error": 3}, {"product": "C=C[C@H](C)[C@@]1(O)CN=C1F", "reaction_energy": 38, "barrier": 354, "error": 3}]}

{"reactant": "CN1CC([SiH3])=CC1=C=S", "reactions_kj_mol": [{"product": "C=NC/C([SiH3])=C\\C#CS", "reaction_energy": 94, "barrier": 230, "error": 3}, {"product": "Cn1cc([SiH3])cc1C=S", "reaction_energy": -151, "barrier": 251, "error": 3, "type": "[1,5] hydrogen shift"}, {"product": "CN1CC(=[SiH2])C=C1C=S", "reaction_energy": 30, "barrier": 318, "error": 9, "type": "[1,5] hydrogen shift"}, {"product": "C/N=C/C([SiH3])C=C=C=S", "reaction_energy": 71, "barrier": 338, "error": 9}, {"product": "CN/C=C(/[SiH3])C=C=C=S", "reaction_energy": 20, "barrier": 351, "error": 9}]}

{"reactant": "C/C=N\\CC(C)P", "reactions_kj_mol": [{"product": "C[C@H]1CN[C@H](C)P1", "reaction_energy": -68, "barrier": 187, "error": 9}, {"product": "C.C/C=N\\CC=P", "reaction_energy": 86, "barrier": 383, "error": 9, "type": "loss of methane"}]}

{"reactant": "C[Si](C)(Cl)CC(N)=O.NN", "reactions_kj_mol": [{"product": "C[Si](C)(Cl)CC(N)(O)NN", "reaction_energy": 4, "barrier": 182, "error": 3, "type": "addition"}]}

{"reactant": "CN1CC1(C)PN", "reactions_kj_mol": [{"product": "CNC/C(C)=P\\N", "reaction_energy": -66, "barrier": 188, "error": 2}, {"product": "C=NCC(C)PN", "reaction_energy": -59, "barrier": 264, "error": 9}, {"product": "C=C(CNC)PN", "reaction_energy": -40, "barrier": 268, "error": 2}]}

{"reactant": "CCC[Si](C)(C)Cl.[SiH4]", "reactions_kj_mol": [{"product": "CCC[SiH](C)C.[SiH3]Cl", "reaction_energy": 28, "barrier": 199, "error": 2}, {"product": "CCC[Si](C)(Cl)C[SiH3].[H][H]", "reaction_energy": 14, "barrier": 320, "error": 2}, {"product": "CCC([SiH3])[Si](C)(C)Cl.[H][H]", "reaction_energy": 22, "barrier": 323, "error": 2}, {"product": "CC([SiH3])C[Si](C)(C)Cl.[H][H]", "reaction_energy": 35, "barrier": 333, "error": 2}, {"product": "C[Si](C)(Cl)CCC[SiH3].[H][H]", "reaction_energy": 28, "barrier": 341, "error": 2}]}

{"reactant": "BO.C[Si](C)(C)Cl", "reactions_kj_mol": [{"product": "C[Si](C)(C)[OH+][BH2-]Cl", "reaction_energy": -9, "barrier": 88, "error": 2}, {"product": "C[Si](C)(Cl)CBO.[H][H]", "reaction_energy": -2, "barrier": 183, "error": 2}, {"product": "BO[Si](C)(C)Cl.C", "reaction_energy": -105, "barrier": 199, "error": 2}]}

{"reactant": "C=C/C=C/OC.C[Si](C)(Cl)CCCl", "reactions_kj_mol": [{"product": "COC/C=C\\CC(CCl)[Si](C)(C)Cl", "reaction_energy": -57, "barrier": 265, "error": 9, "type": "addition"}]}